Isomers by computed energy, kcal/mol (gas phase, no zero-point energy; best shapes found; machine-learned potential, ±0.7 kcal/mol)

isomer,energy
CCC(CCN)C(=O)S,0.0
CCC(CCN)C(O)=S,3.6
CC/C(CCN)=C(/O)S,17.0

---

isomer,energy
CC[C@@]1(C)CC=C[C@@H](C)N1,0.0
C=C/C=C\CC(C)(N)CC,13.7
C=CCC(C)/N=C(\C)CC,13.9
C=CCC(C)(CC)/N=C/C,16.0

---

isomer,energy
OCCC(=[OH+])O[B-](F)(F)F,0.0
OCCC(O)(F)OB(F)F,21.7
OC1([OH+][B-](F)(F)F)CCO1,28.4

---

isomer,energy
FC1NCC=NN1,0.0
N/N=C\C/N=C\F,14.5
N/N=C\C/N=C/F,16.7
N=NCC/N=C\F,19.4

---

isomer,energy
C=CC(=O)SC(F)C#N,0.0
O=C=CC/N=C/C(F)=S,18.9
O=C1CCN=C=C(F)S1,24.1
OC1=CCN=C=C(F)S1,44.5

---

isomer,energy
N=C[C@@H]([BH2-][C@H](C#[S+])NN)C=O,0.0
BC(C=O)CNSC#CNN,11.3
BC(C=O)CNS[C]/C=N\N,13.7
BC(C=O)CNS/C=[C-]/[NH+]=N,30.2